Computed barriers for different R in [R]CC(=O)C=CC#N ([1,3] hydrogen shift) (electronic energies, gas phase; closed-shell steps only; lowest routes found; ±0.6 kcal/mol)

R = fluoro: N#C/C=C/C(=O)CF → N#CC=C=C(O)CF

| R | barrier (kcal/mol) | reaction energy (kcal/mol) |
|---|---|---|
| H | 66 | 24 |
| methyl | 69 | 26 |
| fluoromethyl | 71 | 25 |
| difluoromethyl | 73 | 24 |
| fluoro | 73 | 26 |